Easiest reactions found, calculated (electronic energies, gas phase; products apart; closed-shell steps only; machine-learned potential)

reaction, reaction energy, barrier (kcal/mol)
CCC(=O)C(C)(O)O>>CCC(=O)C(C)=O.O,+11 ± 1,44 ± 1
CCC(=O)C(C)(O)O>>CC[C@]1(O)O[C@@]1(C)O,+18 ± 1,47 ± 1
CCC(=O)C(C)(O)O>>CC.CC(=O)O.[C-]#[O+],+4 ± 1,70 ± 1
CCC(=O)C(C)(O)O>>C/C=C(\O)C(C)(O)O,+11 ± 1,77 ± 1
CCC(=O)C(C)(O)O>>CCC1(O)CC1(O)O,+28 ± 1,80 ± 1
CCC(=O)C(C)(O)O>>C.CCC(=O)C(=O)O,+1 ± 1,87 ± 1
CN1SC(=O)COC1(C)N>>CC(=N)N(C)SC(=O)CO,+1 ± 1,37 ± 1
CN1SC(=O)COC1(C)N>>C=C(N)N(C)SC(=O)CO,+9 ± 1,41 ± 1
CN1SC(=O)COC1(C)N>>CNSC(=O)COC(C)=N,+1 ± 1,56 ± 1
CN1SC(=O)COC1(C)N>>CN1S[C@]2(O)CO[C@@]1(C)N2,+9 ± 1,65 ± 1
CN1SC(=O)COC1(C)N>>CN1SC(O)=COC1(C)N,+13 ± 1,72 ± 1
CN1SC(=O)COC1(C)N>>C=C1OCC(=O)SN1C.N,+20 ± 1,78 ± 1
CN1SC(=O)COC1(C)N>>C.CN1SC(=O)COC1=N,+8 ± 1,100 ± 1
CCCC(O)=C=C(C)C(C)C>>C=CC.CC#CC(O)CCC,+29 ± 1,62 ± 1
CCCC(O)=C=C(C)C(C)C>>C=C(C#CCCC)C(C)C.O,+12 ± 1,72 ± 1
CCCC(O)=C=C(C)C(C)C>>CC(=C=C=O)C(C)C.CCC,+15 ± 1,91 ± 1
CCCC(O)=C=C(C)C(C)C>>C=C(C#CO)C(C)C.CCC,+34 ± 1,101 ± 1
CCCC(O)=C=C(C)C(C)C>>CCC[C@]1(O)C=C(C)[C@H](C)C1,-29 ± 1,103 ± 1
N#CC1=C2CC(C=C1Br)N2>>C=C1NC=CC(Br)=C1C#N,-79 ± 1,4 ± 1
N#CC1=C2CC(C=C1Br)N2>>N#CC1=C(Br)C=CCC1=N,-75 ± 1,19 ± 1
N#CC1=C2CC(C=C1Br)N2>>N#CC1=C(Br)C[C@]23C[C@]12N3,-23 ± 1,54 ± 1
COP(C)C(C)C(=O)S>>COP(C)C(C)C(O)=S,+2 ± 1,31 ± 1
COP(C)C(C)C(=O)S>>C/C=C(/O)S.C=POC,+45 ± 1,47 ± 1
COP(C)C(C)C(=O)S>>COP(C)C(C)=C=O.S,+25 ± 1,60 ± 1
COP(C)C(C)C(=O)S>>COP(C)/C(C)=C(\O)S,+12 ± 1,69 ± 1
COP(C)C(C)C(=O)S>>CCP(C)OC.O=C=S,-6 ± 1,71 ± 1
CCSC(C)C#CNC>>CC=C=CNC.CC=S,+18 ± 1,40 ± 1
CCSC(C)C#CNC>>CN[C][C@H]1CCS[C@H]1C,-5 ± 1,57 ± 1
CCSC(C)C#CNC>>CCSC(C)C1=CN1C,+34 ± 1,74 ± 1
C/C(=C\C[SiH2]O)CC(C)CN>>C[C@H]1CN[C@@](C)(CC[SiH2]O)C1,-10 ± 1,59 ± 1
C/C(=C\C[SiH2]O)CC(C)CN>>C/C=C(\C)CC(C)CN.O=[SiH2],+46 ± 1,71 ± 1
C/C(=C\C[SiH2]O)CC(C)CN>>C[C@H]1C[C@@H](C[SiH2]O)[C@@](C)(N)C1,-17 ± 1,87 ± 2
C=NCOC/C(CNO)=N\C>>CN1CNCOC/C1=C/NO,-13 ± 1,37 ± 1
C=NCOC/C(CNO)=N\C>>C/N=C(\C=O)CNO.C=NC,+9 ± 1,46 ± 1
C=NCOC/C(CNO)=N\C>>C=C(CNO)NC.C=NC=O,-1 ± 1,51 ± 1
C=NCOC/C(CNO)=N\C>>CN1CN=COCC1CNO,-18 ± 1,56 ± 1
C=NCOC/C(CNO)=N\C>>C=NCOC/C(C=N)=N\C.O,-24 ± 1,60 ± 1
C=NCOC/C(CNO)=N\C>>C=NC(=C)CNO.C=NCO,+15 ± 1,73 ± 1